Computed reactions and their energies (gas phase, electronic energies; products apart; machine-learned potential, ±2 kJ/mol)

reactant: C/C(=[N:1]\O)[O:2][N:3](C)[CH3:4]
product: CC([NH:1]O)=[O:2].C[N:3]=[CH2:4]
bonds: broken O2–N3, C4–H5; formed N1–H5
reaction energy: -111 kJ/mol

reactant: C/C(ON(C)C)=[N:1]\[OH:2]
product: C/C(ON(C)C)=[NH+:1]\[O-:2]
bonds: broken O2–H3; formed N1–H3
reaction energy: 49 kJ/mol